Isomers by computed energy, kcal/mol (electronic energies, gas phase; best shapes found; machine-learned potential, ±0.8 kcal/mol)

NC(=O)/C=C\C(=O)CC(N)=O  0
N=C(O)CC(=O)/C=C\C(N)=O  13
NC1=C[C@H]2O[C@](N)(CC2=O)O1  20
NC1=CC(=O)C=CC(N)(O)O1  25
NC(=O)CC1=C[C@H]2O[C@@]2(N)O1  30